Loss of hydrogen cyanide, calculated barrier (electronic energies, gas phase; closed-shell steps only; from a machine-learned potential)

(barrier; kcal/mol)
- CC(=N)C(N)C=N → C#N.C/C(N)=C/N: 37.9 ± 0.5
- C=NC(=C=C=N)C(C)(C)C → C#N.CC(C)(C)C#CC=N: 43.0 ± 0.7
- CC(C)/C(CC#N)=N/O → C#N.C=C(N=O)C(C)C: 71.1 ± 0.7
- C=N[C@H](CO)[C@](N)(CC)CN → C#N.CCC(N)(CN)CCO: 78.9 ± 2.1
- C=CC/N=C\C → C#N.C=CCC: 90.3 ± 0.4
- CCOC[C@](C)(C=N)[Si@@H](C)F → C#N.CCOC[C@@H](C)[Si@@H](C)F: 98.1 ± 2.1
- CC(C)(F)CC=N → C#N.CC(C)(C)F: 102.9 ± 0.6
- CPNCCCC=N → C#N.CCCNPC: 103.3 ± 0.6
- CC(C)=C(OCS)C(=N)C=N → C#N.CC(C)=C(C=N)OCS: 107.3 ± 2.2